Easiest calculated reactions found for CP(C)CC=O, by partner (electronic energies, gas phase; reactants and products apart; closed-shell steps only; ±3 kJ/mol)

| partner | products | barrier (kJ/mol) | reaction energy (kJ/mol) |
|---|---|---|---|
| vinyl alcohol | CP(C)CC(O)CC=O | 61 | -94 |
| nitrone | C=[N+]([O-])CC(O)CP(C)C | 96 | -65 |
| isoprene | CC1=CCOC(CP(C)C)C1 | 124 | -96 |
| hydrogen chloride | C=CO.CP(C)Cl | 145 | -12 |
| pyridine | CP(C)C[C@@H]1O[C@@H]2C=C[C@H]1C=N2 | 158 | 64 |
| pyrrole | CP(C)CC(O)n1cccc1 | 197 | -54 |
| trimethylphosphine | CP(C)CC(O)CP(C)C | 315 | -55 |